Hydrogen shift, carried by another molecule, calculated (electronic energies, gas phase; reactants and products apart; closed-shell steps only; ±0.8 kcal/mol)

(barrier, reaction energy; kcal/mol)
COC(=O)OCC=O.CP(C)C → C=[PH](C)C.COC(=O)OCC=O: 93.3, 37.9
C=[N+]=[N-].COC(=O)OC → C#[N+][NH-].COC(=O)OC: 70.1, 24.0
C#CCOC(=O)OC.C#[N+][O-] → C#CCOC(=O)OC.[C-]#[N+]O: 54.3, 14.7
C/C(S)=N/C#N.CC1C(=S)N1C → CC(=S)N=C=N.CC1C(=S)N1C: 21.9, 7.3
C=CO.CCCOC(=O)OC → CC=O.CCCOC(=O)OC: 58.5, -9.3
NCSC1CN1.O=NCCOP → NCSC1CN1.[O-]/[NH+]=C/COP: 26.6, -3.6